Calculated barriers (electronic energies, gas phase; relative to separate molecules; machine-learned potential)

CC(C)OC(C)S

| product | barrier (kcal/mol) |
|---|---|
| CC(C)O.CC=S | 37.8 ± 0.5 |
| C=COC(C)C.S | 56.3 ± 0.5 |
| C=CC.CC(O)S | 68.7 ± 0.5 |
| C=CS.CC(C)O | 71.2 ± 0.5 |
| CC(C)S.CC=O | 74.8 ± 0.5 |
| CC(C)OCCS | 87.2 ± 0.5 |
| C.CC(C)OC=S | 87.9 ± 2.1 |


C=CC1=C(C)S1.NC(N)=C1CN1

| product | barrier (kcal/mol) |
|---|---|
| CC([S-])=C=CCC1(C(N)=[NH2+])CN1 | 12.0 ± 0.8 |
| C=C[C@@]12S[C@]1(C)[C@@]1(CN1)C2(N)N | 12.0 ± 0.8 |


C=NC1BC1.CC(=O)NC=S

| product | barrier (kcal/mol) |
|---|---|
| C=NC(C)BCC(=O)NC=S | 4.0 ± 0.8 |